Calculated barriers (gas phase, no zero-point energy; closed-shell steps only; from a machine-learned potential)

C[C@H]1C[C@H](CN)C(=O)O1

| product | barrier (eV) | kind |
|---|---|---|
| C=N.CC1CC=C(O)O1 | 2.45 ± 0.03 |  |
| C[C@H](O)C[C@@H]1CNC1=O | 2.63 ± 0.03 |  |
| C[C@H]1C[C@@H]2CN[C@]2(O)O1 | 2.67 ± 0.03 |  |
| C=CCC(CN)C(=O)O | 2.93 ± 0.03 |  |
| CC(=O)CC(C=O)CN | 3.42 ± 0.03 |  |
| CC(O)CC(=C=O)CN | 3.58 ± 0.03 |  |
| CC1CC(CN)=C(O)O1 | 3.59 ± 0.03 | [1,3] hydrogen shift |
| C=N.CC1CCC(=O)O1 | 4.53 ± 0.03 |  |

* * *

COCCB(N)CN

| product | barrier (eV) | kind |
|---|---|---|
| C=C.COB(N)CN | 1.83 ± 0.02 | loss of ethylene |
| C=N.COCCBN | 3.11 ± 0.02 |  |

* * *

CC(CN)/N=C/CCl

| product | barrier (eV) | kind |
|---|---|---|
| C/C=N/CCCl.C=N | 2.29 ± 0.02 |  |
| C[C@H]1CN[C@H](CCl)N1 | 2.29 ± 0.02 |  |
| C/C=N\CCCl.C=N | 2.46 ± 0.02 |  |
| C=C(C)/N=C/CCl.N | 2.98 ± 0.02 | loss of ammonia |
| C=C/N=C(/C)CN.Cl | 3.02 ± 0.02 | loss of hydrogen chloride |
| C=CCN.N=CCCl | 3.10 ± 0.02 |  |
| CCl.[C-]#[N+]C(C)CN | 3.87 ± 0.02 | loss of chloromethane |

* * *

C=C(C)N(CCl)C(C)NO

| product | barrier (eV) | kind |
|---|---|---|
| C=CNO.CC(C)=NCCl | 2.51 ± 0.03 |  |
| C=C(C)N(CCl)C(C)=N.O | 2.70 ± 0.03 | loss of water |
| C/C(CO)=N\CCl.CC=N | 3.06 ± 0.09 |  |
| C=C(C)N(CCl)C(O)NC | 3.52 ± 0.03 |  |
| C=C(C)N(CC)CCl.N=O | 4.44 ± 0.03 |  |

* * *

C[BH-](C)[O+]1CC1OC(C)=O

| product | barrier (eV) | kind |
|---|---|---|
| CB(C)OCCOC(C)=O | 1.46 ± 0.03 |  |
| CB(C)OC(C)OC(C)=O | 1.79 ± 0.03 |  |

* * *

C#C/C(O)=C(/O)CCl

| product | barrier (eV) | kind |
|---|---|---|
| C=C(O)C(O)=C=CCl | 1.88 ± 0.02 | [1,5] shift of a group |
| C=C=C(O)/C(O)=C/Cl | 2.07 ± 0.02 | [1,5] hydrogen shift |
| C#CC(=O)C(=C)O.Cl | 2.14 ± 0.02 | loss of hydrogen chloride |
| C=C1O/C1=C(\O)CCl | 3.35 ± 0.02 |  |
| C=C=C(O)C(=O)CCl | 3.36 ± 0.02 | [1,5] hydrogen shift |
| C#C[C@]1(O)[C@@H](Cl)[C@H]1O | 3.48 ± 0.09 |  |